Loss of hydrogen cyanide, calculated (electronic energies, gas phase; closed-shell steps only; ±0.7 kcal/mol)

(barrier; kcal/mol)
N=CP1=CC(=[NH2+])COC=1[O-]>>C#N.NC1C=PC(=O)OC1  42.7
N=CP1=CC(=[NH2+])COC=1[O-]>>C#N.NC12COC(=O)P1C2  43.1
C=NC(Br)(C=O)CO>>C#N.O/C=C(/Br)CO  55.6
CC1=CNCCN1C#N>>C#N.CC1=NCCN=C1  73.5
CC/C(=C(/C)Br)C([SiH3])C=N>>C#N.CC/C(C[SiH3])=C(/C)Br  98.5